Lowest calculated barriers found (gas phase, no zero-point energy; reactants and products apart; machine-learned potential)

CC(F)=S.OCCCO

| product | reaction energy (kJ/mol) | barrier (kJ/mol) |
|---|---|---|
| CC(F)(S)OCCCO | -62 ± 3 | 112 ± 3 |
| CC(=S)OCCCO.F | -50 ± 3 | 185 ± 3 |
| C[C@@](F)(S)[C@@H](O)CCO | -82 ± 3 | 268 ± 3 |

---

NC#CCC(N)(O)CF

| product | reaction energy (kJ/mol) | barrier (kJ/mol) |
|---|---|---|
| N.NC#CCC(=O)CF | 52 ± 3 | 168 ± 3 |
| C=C=CN.NC(=O)CF | -2 ± 3 | 201 ± 3 |
| C=C=CN.N=C(O)CF | 49 ± 3 | 212 ± 3 |
| N=C(CF)CC#CN.O | 58 ± 3 | 225 ± 3 |
| NC#C/C=C(\N)CF.O | 39 ± 3 | 231 ± 3 |
| NC1=CCC(O)(CF)N1 | -137 ± 3 | 306 ± 9 |
| N=C=CCC(N)(O)CF | -44 ± 3 | 313 ± 3 |

---

O=C1[SiH2]CC1=C=CCl

| product | reaction energy (kJ/mol) | barrier (kJ/mol) |
|---|---|---|
| ClC=C=C1C[SiH2]1.[C-]#[O+] | 71 ± 2 | 169 ± 2 |
| O=C=[SiH]CC=C=CCl | 28 ± 2 | 250 ± 3 |

---

OC1CC=C1CCl

| product | reaction energy (kJ/mol) | barrier (kJ/mol) |
|---|---|---|
| C=C/C(=C/O)CCl | -50 ± 2 | 115 ± 2 |
| C=C/C(=C\O)CCl | -49 ± 2 | 176 ± 2 |
| C=C1C=CC1O.Cl | 75 ± 2 | 208 ± 2 |
| O=CC/C=C/CCl | -65 ± 2 | 316 ± 2 |
| ClC[C@@]12CC[C@@H]1O2 | 39 ± 2 | 317 ± 2 |
| C/C=C(\C=O)CCl | -81 ± 2 | 319 ± 2 |
| ClCC1=CC=C1.O | 203 ± 2 | 345 ± 2 |

---

C=C=CC(=O)C(C)CCC

| product | reaction energy (kJ/mol) | barrier (kJ/mol) |
|---|---|---|
| C#C/C=C(\O)C(C)CCC | 25 ± 2 | 180 ± 2 |

---

C[C@@H]1CC[C@](Cl)([C@@H](C)P)C1

| product | reaction energy (kJ/mol) | barrier (kJ/mol) |
|---|---|---|
| C[C@@H]1CC=C([C@@H](C)P)C1.Cl | 73 ± 3 | 180 ± 3 |
| C[C@H]1C=C([C@@H](C)P)CC1.Cl | 74 ± 3 | 183 ± 3 |
| CC=P.C[C@@H]1CC[C@@H](Cl)C1 | 103 ± 3 | 362 ± 3 |
| C.C[C@@H]1CC[C@](Cl)(C=P)C1 | 86 ± 3 | 378 ± 9 |
| CCC(C)C/C(Cl)=C(/C)P | 63 ± 3 | 461 ± 3 |